Calculated reaction energies (gas phase, no zero-point energy; relative to separate molecules; products apart, ions in contact)

O=[N+:2]([O-])[O:1]CCl.[PH3:3]>>ClC[O:1][PH3+:3].O=[N:2][O-]
broken O1–N2; formed O1–P3
reaction energy 85 ± 9 kJ/mol

O=[N+:2]([O-])[O:1]CCl.[PH3:3]>>O=[N+:2]([O-])[PH3:3][O:1]CCl
broken O1–N2; formed O1–P3, N2–P3
reaction energy -112 ± 2 kJ/mol

[O-][N+:1](OCCl)=[O:2].[PH3:3]>>O=[N:1]OCCl.[O:2]=[PH3:3]
broken N1–O2; formed O2–P3
reaction energy -168 ± 2 kJ/mol

ClCO[N+](=[O:1])[O-:2].[PH3:3]>>ClCON([O:1][PH2:3])[OH:2]
broken P3–H4; formed O1–P3, O2–H4
reaction energy -27 ± 2 kJ/mol

COC[O:1][N+:2](=O)[O-].[PH3:3]>>COC[O:1][PH3+:3].O=[N:2][O-]
broken O1–N2; formed O1–P3
reaction energy 96 ± 9 kJ/mol

COC[O:1][N+:2](=O)[O-].[PH3:3]>>COC[O:1][PH3:3][N+:2](=O)[O-]
broken O1–N2; formed O1–P3, N2–P3
reaction energy -142 ± 2 kJ/mol

COCO[N+:1](=O)[O-:2].[PH3:3]>>COCO[N:1]=O.[O:2]=[PH3:3]
broken N1–O2; formed O2–P3
reaction energy -165 ± 2 kJ/mol

CO[CH2:1][O:2][N+:3](=O)[O-].[PH3:4]>>CO[CH:1]=[O:2].O=[N+:3]([O-])[PH4:4]
broken C1–H5, O2–N3; formed N3–P4, H5–P4
reaction energy -53 ± 2 kJ/mol

CO[N+](=[O:1])[O-:2].[PH3:3]>>CON1[O:1][PH3:3][O:2]1
formed O1–P3, O2–P3
reaction energy -14 ± 2 kJ/mol

C[O:1][N+:2](=O)[O-].[PH3:3]>>C[O:1][PH3+:3].O=[N:2][O-]
broken O1–N2; formed O1–P3
reaction energy 108 ± 9 kJ/mol

CO[N+:1](=O)[O-:2].[PH3:3]>>CO[N:1]=O.[O:2]=[PH3:3]
broken N1–O2; formed O2–P3
reaction energy -159 ± 2 kJ/mol

C[O:1][N+:2](=O)[O-].[PH3:3]>>C[O:1][PH3:3][N+:2](=O)[O-]
broken O1–N2; formed O1–P3, N2–P3
reaction energy -59 ± 2 kJ/mol

O=[N+:2]([O-])[O:1]COC(F)(F)F.[PH3:3]>>FC(F)(F)OC[O:1][PH3+:3].O=[N:2][O-]
broken O1–N2; formed O1–P3
reaction energy 85 ± 9 kJ/mol